Calculated reaction energies (gas phase, no zero-point energy; relative to separate molecules; ±0.6 kcal/mol)

{
 "reactant": "C=CN(C)C.CC=N",
 "reactions_kcal_mol": [
  {
   "product": "C=CNC(C)N(C)C",
   "reaction_energy": -13.6,
   "type": "addition"
  },
  {
   "product": "C/C=N\\C(C)N(C)C",
   "reaction_energy": -16.2,
   "type": "addition"
  },
  {
   "product": "C=CNCCN(C)C",
   "reaction_energy": -10.6,
   "type": "addition"
  },
  {
   "product": "C/C=N\\CCN(C)C",
   "reaction_energy": -11.9,
   "type": "addition"
  },
  {
   "product": "C/N=C\\CC(C)NC",
   "reaction_energy": -17.2
  }
 ]
}

---

{
 "reactant": "C=CN(C)C.CC(=N)C(=O)O",
 "reactions_kcal_mol": [
  {
   "product": "CC(=N)C(=O)OCCN(C)C",
   "reaction_energy": -9.6,
   "type": "addition"
  },
  {
   "product": "C/C(=N/CCN(C)C)C(=O)O",
   "reaction_energy": -9.9,
   "type": "addition"
  }
 ]
}